Lowest calculated barriers found (gas phase, electronic energies; products apart; ±0.3 kcal/mol)

reaction, barrier, reaction energy (kcal/mol)
C=CC=C=C(C)C >> CC(C)=C1C=CC1  38.4  -2.5
C=CC=C=C(C)C >> C/C=C\C1=C(C)C1  63.5  16.4
C=CC=C=C(C)C >> C=C/C=C\C(=C)C  69.1  -10.7
C=CC=C=C(C)C >> C#C.C#CC(C)C  77.1  45.1